Isomers by computed energy, kJ/mol (gas phase, no zero-point energy; best shapes found; from a machine-learned potential)

isomer,energy
N=[S+]C(=C=O)P([O-])O,0
O=C=C1SNOP1O,21 ± 9
O=c1o[nH]s/c1=P/O,31 ± 9
O=C=CP(O)ON=S,87 ± 9
O=C=C(P=O)SNO,96 ± 9
O=PONSC#CO,173 ± 9

---

isomer,energy
C/C=C(\C=S)C(C)(C)CO,0
C=C/C(=C\S)C(C)(C)CO,6 ± 3
C=C/C(=C/S)C(C)(C)CO,11 ± 3
CC(C)(CO)C1=CCC1S,21 ± 3
CC1(C)CO[C@H]2C[C@H](S)[C@@H]21,84 ± 3

---

isomer,energy
C/C=N/C(C)=N,0
CC1=NC(C)N1,41 ± 2
C=C1NC(C)N1,80 ± 2

---

isomer,energy
CN/C=C(\S)C(C)P,0
CNC[C@]1(S)P[C@@H]1C,12 ± 2
C[C@H](P)[C@@]1(S)CN1C,62 ± 2

---

isomer,energy
C/N=C/C(C)=O,0
C/N=C(\C)C=O,13 ± 2
CN1[C@H]2O[C@]21C,292 ± 2

---

isomer,energy
CC(C#N)CBr,0
CC(C)(Br)C#N,3 ± 2
CC1=NC1(C)Br,135 ± 2
CC1(C)N=C1Br,160 ± 2
CC1(Br)CC1=N,163 ± 2

---

isomer,energy
NCC1=C(F)CCS1,0
F[C@H]1CCS[C@@]12CN2,46 ± 2
C/C=C(/F)C(=S)CN,52 ± 2
C=CC(F)C(=S)CN,78 ± 2
NCC(=S)C1(F)CC1,79 ± 2

---

isomer,energy
C=C1C[C@H](C)C(C)=[N+](C)[Si@H]1[O-],0
C=N[C@]1(C)O[SiH2]C(=C)C[C@@H]1C,44 ± 3
C=C(/C=C/C)[SiH2]O/C(C)=N\C,75 ± 3
C=CC(C)(N=C)O[SiH2]C(=C)C,133 ± 3
C=N[C@]1(C)O[SiH2][C@H]2CC[C@H]1C2,246 ± 3

---

isomer,energy
CC1CC(=O)CCN1C,0
CCN1CC(=O)CC1C,5 ± 3
CC(C)N1CCC(=O)C1,10 ± 3
C[C@H]1C[C@]2(O)CCN1C2,27 ± 3

---

isomer,energy
C[C@H]1N=C[C@@](NO)(NF)CN1,0
C/C=N/CC(C=N)(NO)NF,43 ± 3
C/C=N/C[C@]1(NF)NO[C@H]1N,64 ± 3
C/C=N/CC(C=N)(NF)[NH2+][O-],106 ± 3